Calculated barriers (gas phase, no zero-point energy; relative to separate molecules; closed-shell steps only; machine-learned potential)

CCC1=C[NH:1][CH2:2][NH:3][CH2:4]1>>CCC(C=[NH:1])=[CH2:4].[CH2:2]=[NH:3]
broken N1–C2, N3–C4
barrier 53 ± 1 kcal/mol

CCC1=C[NH:1][CH2:2][NH:3]C1>>CC/C(=C/[N:1]=[CH2:2])C[NH2:3]
broken N1–H4, C2–N3; formed N3–H4
barrier 59 ± 1 kcal/mol

CCC1=C[NH:1][CH2:2][NH:3]C1>>CC/C(=C/[NH2:1])C[N:3]=[CH2:2]
broken N1–C2, N3–H4; formed N1–H4
barrier 62 ± 1 kcal/mol

CC[C:1]1=C[NH:2][CH2:3][NH:4]C1>>CC[CH:1](C=[NH:2])C[N:4]=[CH2:3]
broken N2–C3, N4–H5; formed C1–H5
barrier 62 ± 1 kcal/mol

CCC1=[CH:1]N[CH2:2][NH:3][CH2:4]1>>CCC([CH2:1]N[CH:2]=[NH:3])=[CH2:4]
broken C2–H5, N3–C4; formed C1–H5
barrier 83 ± 1 kcal/mol


C/C(=[CH:1]/CC(C)C)[CH2:2][CH2:3][NH2:4]>>CC([CH2:1]CC(C)C)=[CH2:2].[CH2:3]=[NH:4]
broken C2–C3, N4–H5; formed C1–H5
barrier 52 ± 1 kcal/mol

C/C(=C/CC(C)C)[CH2:1][CH2:2][NH2:3]>>C/C(=C/CC(C)C)[CH:1]=[CH2:2].[NH3:3]
broken C1–H4, C2–N3; formed N3–H4
barrier 68 ± 1 kcal/mol

CC(C/[CH:2]=[C:1](/C)CCN)[CH3:3]>>C[C@H]1C[CH2:2][C@:1](C)(CCN)[CH2:3]1
broken C3–H4; formed C1–C3, C2–H4
barrier 106 ± 1 kcal/mol


C[PH:1]C1=[C:2](Br)CNCC1>>C/[P:1]=C1\CCNC[CH:2]1Br
broken P1–H3; formed C2–H3
barrier 63 ± 1 kcal/mol

CP[C:1]1=[C:2](Br)C[NH:3]CC1>>CP[C@@:1]12CC[N:3]1C[C@@H:2]2Br
broken N3–H4; formed C1–N3, C2–H4
barrier 81 ± 2 kcal/mol

CPC1=C(Br)C[NH:1][CH2:2][CH2:3]1>>CP/C(=C(\Br)C[N:1]=[CH2:2])[CH3:3]
broken N1–H4, C2–C3; formed C3–H4
barrier 109 ± 1 kcal/mol


S=C[C@:1]1(Cl)C=C2SC[C@H:2]21>>S=C/[C:1](Cl)=C/C1=[CH:2]CS1
broken C1–C2
barrier 20 ± 1 kcal/mol

S=C[C@]1(Cl)C=[C:1]2[S:2][CH2:3][C@@H:4]12>>S=CC(Cl)(C=[C:1]=[S:2])[CH:4]=[CH2:3]
broken C1–C4, S2–C3
barrier 26 ± 1 kcal/mol


C[N:1](/C=[N:4]/O)[CH:2]=[NH:3]>>C/[N:1]=C/[NH:4]O.[CH:2]#[N:3]
broken N1–C2, N3–H5; formed N4–H5
barrier 42 ± 1 kcal/mol

CN(C=N)/[CH:1]=[N:2]/[OH:3]>>CN(C=N)[C:1]#[N:2].[OH2:3]
broken C1–H4, N2–O3; formed O3–H4
barrier 61 ± 1 kcal/mol

C[N:1](/C=N/O)[CH:2]=[NH:3]>>C[NH:1]/C=N/O.[CH:2]#[N:3]
broken N1–C2, N3–H4; formed N1–H4
barrier 70 ± 1 kcal/mol


C[C@H](S)C1=N[NH:1][C@@H:2]1C>>CC(S)/C(N=[NH:1])=[CH:2]/C
broken N1–C2
barrier 39 ± 1 kcal/mol

C[C@H](S)C1=N[NH:1][C@@H:2]1[CH3:3]>>CC(S)/C(=N/[NH2:1])[CH:2]=[CH2:3]
broken N1–C2, C3–H4; formed N1–H4
barrier 72 ± 1 kcal/mol


CCC(=[CH2:1])[PH:2]C.O=CP(F)[CH:4]=[CH2:3]>>CC/C([CH2:1][CH:4](P(F)C=O)[CH3:3])=[P:2]\C
broken P2–H5; formed C1–C4, H5–C3
barrier 23 ± 1 kcal/mol

CCC(=[CH2:1])[PH:2]C.O=CP(F)[CH:4]=[CH2:3]>>CC/C([CH2:1][CH2:3][CH2:4]P(F)C=O)=[P:2]/C
broken P2–H5; formed C1–C3, H5–C4
barrier 24 ± 1 kcal/mol

CPC(=[CH2:1])[CH2:2]C.O=CP(F)[CH:4]=[CH2:3]>>CP/C([CH2:1][CH2:3][CH2:4]P(F)C=O)=[CH:2]/C
broken C2–H5; formed C1–C3, H5–C4
barrier 25 ± 1 kcal/mol

C=CP(F)[CH:3]=[O:4].CPC(=[CH2:1])[CH2:2]C>>C=CP(F)[CH2:3][O:4][CH2:1]/C(PC)=[CH:2]\C
broken C2–H5; formed C1–O4, H5–C3
barrier 37 ± 1 kcal/mol

C=C(CC)[PH:1]C.O=CP(F)[CH:3]=[CH2:2]>>C=C(CC)[P:1](C)[CH:3](P(F)C=O)[CH3:2]
broken P1–H4; formed P1–C3, H4–C2
barrier 41 ± 1 kcal/mol


CC/[C:4](O)=C/[S:3][NH:2][CH2:1]C>>CC[CH:4](O)C=[S:3].C[CH:1]=[NH:2]
broken C1–H5, N2–S3; formed C4–H5
barrier 44 ± 1 kcal/mol

CCNS/[CH:1]=C(/CC)[OH:2]>>CCNS[CH2:1]C(CC)=[O:2]
broken O2–H3; formed C1–H3
barrier 72 ± 1 kcal/mol